Calculated reactions, lowest barriers found (gas phase, electronic energies; relative to separate molecules; from a machine-learned potential, ±0.5 kcal/mol)

reactant: C=C/C=C/OC.O=CC1=CCC1
product: CO[C@H]1C=CC[C@H](C2=CCC2)O1
reaction energy: -26 kcal/mol
barrier: 22 kcal/mol

reactant: C=C/C=C/OC.O=CC1=CCC1
product: CO/C=C/[C@H](C)[C@@H]1CC=C1C=O
reaction energy: -23 kcal/mol
barrier: 37 kcal/mol